[1,5] hydrogen shift: 15 computed examples (electronic energies, gas phase; closed-shell steps only; machine-learned potential)

(reaction energy; kJ/mol)
- CC#CN(C)/C(N)=C\Cl → CC=C=[N+](C)/C([NH-])=C\Cl: 134 ± 3
- C/C=N\C(=O)OCC → C=C/N=C(\O)OCC: 65 ± 2
- C/C(N)=C(/C=N)CCl → CC(=N)/C(=C\N)CCl: -2 ± 2
- C=N/C=C1\CCSC1C → C/N=C\C1=CCSC1C: 6 ± 3
- C=C/C=C1\NCCC1F → C/C=C/C1=C(F)CCN1: 16 ± 3
- FCNC#CC1=CC1 → FCN=C=C=C1CC1: -43 ± 2
- C=C(P)C(=S)C(=O)O → C=C([PH-])C(=S)C(O)=[OH+]: 128 ± 9
- C=C1C=C(O)CS1 → Cc1cc(O)cs1: -53 ± 2
- [BH3-][O+]=S(C)(=O)/C=N\C → BOS(C)(=O)=CNC: -26 ± 2
- C=C(O)/C(C)=C(/P)CCO → C/C(O)=C(/C)C(=P)CCO: -7 ± 3
- CSC1=C(Br)OC(=S)C1=O → C=[S+]c1c(Br)oc([S-])c1O: 157 ± 9
- O=C(F)C1=CCN1 → O/C(F)=C1/C=CN1: 111 ± 2
- CCCC(C)=C=C=C(C)Br → C=C(Br)C#CC(C)CCC: -12 ± 3
- N/C(=C/N=O)CO → N=C(/C=N/O)CO: -41 ± 2
- C/C(N)=C(/C#N)C(C)O → CC(=N)C(=C=N)C(C)O: 94 ± 3